Addition, calculated reaction energy (gas phase, electronic energies; relative to separate molecules; closed-shell steps only; machine-learned potential)

(reaction energy; kJ/mol)
C=P.N#CCC1=CCC1 | CPN=C=CC1=CCC1 | -54 ± 3
C1=CCC=C1.[SiH3]C1=CCC1 | C1=CC([SiH2]C2=CCC2)CC1 | -109 ± 3
CC(C)(C)C1=CCC1.O=CO | CC(C)(C)C1=CCC1C(O)O | -17 ± 2
C#CC1=CCC1.S | C#CC1(S)CCC1 | -85 ± 2
C1=C(c2cccs2)CC1.C=CC=C | C=CC(=C)C1C=CSC1=C1CCC1 | -23 ± 4